Calculated barriers for different R in [R]CC=C=O with cyanide (hydrogen transfer between molecules) (gas phase, no zero-point energy; relative to the pair in contact; products in contact; lowest routes found; from a machine-learned potential)

R = 4-(trifluoromethyl)phenyl: O=C=CCc1ccc(C(F)(F)F)cc1.[C-]#N → C#N.[O-]C#CCc1ccc(C(F)(F)F)cc1

| R | barrier (kJ/mol) | reaction energy (kJ/mol) |
|---|---|---|
| dimethylamino | 37 ± 3 | 24 ± 3 |
| H | 42 ± 2 | 34 ± 2 |
| 4-(trifluoromethyl)phenyl | 45 ± 5 | 36 ± 5 |
| 4-methylphenyl | 45 ± 4 | 37 ± 4 |
| acetyl | 58 ± 3 | 51 ± 3 |